Calculated reactions, lowest barriers found (electronic energies, gas phase; relative to separate molecules; ±0.7 kcal/mol)

reaction, barrier, reaction energy (kcal/mol)
C=C/C=C/OC.ClCCCl >> C/C=C\[C@H](OC)[C@@H](Cl)CCl  51.1  -19.4
C=C/C=C/OC.ClCCCl >> COC/C=C\CC(Cl)CCl  62.3  -16.7
C=C/C=C/OC.ClCCCl >> C=CC[C@H](OC)[C@H](Cl)CCl  81.8  -16.7
C=C/C=C/OC.ClCCCl >> CO/C=C/CCC(Cl)CCl  86.6  -19.8